Addition, calculated (electronic energies, gas phase; relative to the pair in contact; closed-shell steps only; machine-learned potential)

barrier in kJ/mol
C=[NH2+].FCCc1ccccc1 | C=[NH+]C1C=CC=C(CCF)C1 | 190 ± 3
C=[O+]C.CC#CCF | C=C=C(CF)C[OH+]C | 26 ± 2
C#CCF.C=C[O-] | [CH-]=C(CF)OC=C | 77 ± 2
CC#CCF.[C-]#N | C/[C-]=C(\C#N)CF | 67 ± 2
C=CCCC(=O)OC(C)=O.[C-]#N | C=CCC[C-](OC#N)OC(C)=O | 255 ± 4
C#CCCF.C=[NH2+] | C=[NH+]C(=C)CCF | 121 ± 2
C=CCF.[CH2-]C#N | C#C[N-]C(C)CF | 194 ± 2
CC(=O)OC(=O)CCC#N.O=[N+]=O | CC(=O)O/C(=C/CC#[NH+])O[N+](=O)[O-] | 377 ± 4
C#CCCF.C=[NH2+] | C=[NH+]/C=C/CCF | 159 ± 2
C=[NH2+].Nc1ccc(CF)cc1 | NC1=CC(C[NH3+])/C(=C/F)C=C1 | 157 ± 4
CC#[O+].CS(=O)(=O)CF | CC(=O)[O+]=S(C)(=O)CF | 13 ± 3
C#CCCC(=O)OC(C)=O.[C-]#N | CC(=O)OC(=O)CC/[C-]=C\C#N | 100 ± 4
CC#[O+].CC(=O)OC(=O)CS | CC(=O)O/C(CS)=[O+]\C(C)=O | 15 ± 3
C[O-].FCc1cccs1 | COC1C=CS[C-]1CF | 73 ± 3
C=CCCC(=O)OC(C)=O.[C-]#N | [CH2-]C(C#N)CCC(=O)OC(C)=O | 134 ± 4
C=[O+]C.CCCC(=O)OC(C)=O | C=[O+]COC(CCC)OC(C)=O | 128 ± 2
CC(=O)OC(=O)C[N+](=O)[O-].C[C+](C)C | C/C(OC(=O)C[N+](=O)[O-])=[O+]/CC(C)C | 82 ± 4
C=CCF.C=[NH2+] | C=[NH+]CCCF | 198 ± 2
FCc1cccs1.O=[N+]=O | O=[N+]([O-])C1=CC(CF)=[S+]C1 | 341 ± 3
C[O-].FCc1ccco1 | COC1(CF)C=C[CH-]O1 | 68 ± 3
C=CCF.C=[NH2+] | C=[NH+]C(C)CF | 180 ± 2
FCc1ccc(F)cc1.[CH2-]C#N | C#C[N-][C@H]1C=C(F)C=C[C@@H]1CF | 280 ± 4
C=[OH+].CC(C)(C)CF | C[OH+]C(F)C(C)(C)C | 102 ± 2
C#CCCF.C=[NH2+] | [NH3+]CC=C=CCF | 42 ± 2
CC#[O+].CC(C)CF | C/C=[O+]/C(C)(C)CF | 113 ± 2